Lowest calculated barriers found (gas phase, no zero-point energy; products apart; closed-shell steps only; machine-learned potential)

{
 "reactant": "C/C=C(/CCC)CCF",
 "reactions_kcal_mol": [
  {
   "product": "C=C.C=C(CC)CCF",
   "barrier": 60.7,
   "reaction_energy": 26.7,
   "error": 0.6,
   "type": "loss of ethylene"
  },
  {
   "product": "C=C/C(=C\\C)CCC.F",
   "barrier": 63.6,
   "reaction_energy": 9.5,
   "error": 0.6,
   "type": "loss of hydrogen fluoride"
  },
  {
   "product": "C=C(CCC)C(C)CF",
   "barrier": 77.6,
   "reaction_energy": 0.5,
   "error": 2.1,
   "type": "[1,3] shift of a group"
  },
  {
   "product": "C=CC(=C)CCC.CF",
   "barrier": 83.6,
   "reaction_energy": 23.7,
   "error": 2.1,
   "type": "loss of fluoromethane"
  },
  {
   "product": "C/C=C1\\CCC(C)C1.F",
   "barrier": 88.2,
   "reaction_energy": -5.6,
   "error": 0.6,
   "type": "loss of hydrogen fluoride"
  }
 ]
}

{
 "reactant": "COC(C)(O)PN1CN1",
 "reactions_kcal_mol": [
  {
   "product": "CC(=O)PN1CN1.CO",
   "barrier": 45.0,
   "reaction_energy": 9.9,
   "error": 0.6,
   "type": "loss of methanol"
  },
  {
   "product": "COC(C)(O)/P=N/CN",
   "barrier": 46.6,
   "reaction_energy": -36.0,
   "error": 0.6
  },
  {
   "product": "CO/C(C)=P/N1CN1.O",
   "barrier": 53.6,
   "reaction_energy": 10.0,
   "error": 0.7,
   "type": "loss of water"
  },
  {
   "product": "C=C(OC)PN1CN1.O",
   "barrier": 66.0,
   "reaction_energy": 17.0,
   "error": 0.6,
   "type": "loss of water"
  },
  {
   "product": "C.COC(=O)PN1CN1",
   "barrier": 82.7,
   "reaction_energy": -4.3,
   "error": 0.7,
   "type": "loss of methane"
  }
 ]
}

{
 "reactant": "CC1CC(=O)OCO1",
 "reactions_kcal_mol": [
  {
   "product": "CC(CC=O)OC=O",
   "barrier": 66.2,
   "reaction_energy": 3.9,
   "error": 0.3
  },
  {
   "product": "CC1C=C(O)OCO1",
   "barrier": 69.4,
   "reaction_energy": 18.1,
   "error": 0.3,
   "type": "[1,3] hydrogen shift"
  },
  {
   "product": "C/C=C/C(=O)OCO",
   "barrier": 70.4,
   "reaction_energy": 3.1,
   "error": 0.3
  },
  {
   "product": "CC(C=C=O)OCO",
   "barrier": 74.5,
   "reaction_energy": 29.9,
   "error": 0.3
  },
  {
   "product": "C=CCC(=O)OCO",
   "barrier": 75.3,
   "reaction_energy": 7.8,
   "error": 0.3
  },
  {
   "product": "CCCC(=O)OC=O",
   "barrier": 92.8,
   "reaction_energy": -5.0,
   "error": 2.0
  },
  {
   "product": "O[C@]12C[C@H](C1)OCO2",
   "barrier": 99.7,
   "reaction_energy": 33.9,
   "error": 0.3
  }
 ]
}